Computed reactions, easiest found (gas phase, electronic energies; relative to separate molecules; products apart, ions in contact; closed-shell steps only; from a machine-learned potential)

Reactions of BrSC1C=C1.C=NC1(S)CC1

| product | barrier (kcal/mol) | reaction energy (kcal/mol) | kind |
|---|---|---|---|
| SC1(NCC2C=C2SBr)CC1 | 35.1 ± 0.8 | -22.1 ± 0.8 | addition |

Reactions of CC(C)=CNN

| product | barrier (kcal/mol) | reaction energy (kcal/mol) | kind |
|---|---|---|---|
| C=C(C)/C=N/N.[H][H] | 61.0 ± 0.4 | 21.8 ± 0.4 | loss of hydrogen |
| CC(C)/C=N/N | 62.6 ± 0.4 | -9.0 ± 0.4 | [1,3] hydrogen shift |
| CC(C)/C=[NH+]/[NH-] | 73.3 ± 0.5 | 14.4 ± 0.4 | [1,4] hydrogen shift |

Reactions of CCC1(N(C)C)CN(C)O1

| product | barrier (kcal/mol) | reaction energy (kcal/mol) | kind |
|---|---|---|---|
| C=C(CC)N(C)C.CN=O | 40.4 ± 0.7 | 17.6 ± 0.7 | retro-[2+2] cycloaddition |
| C=NC.CCC(=O)N(C)C | 40.6 ± 2.1 | -42.1 ± 0.7 | retro-[2+2] cycloaddition |
| C/C=C(\CN(C)[O-])[NH+](C)C | 73.4 ± 0.7 | 44.6 ± 0.7 |  |

Reactions of C=CC1CC(=C)C1

| product | barrier (kcal/mol) | reaction energy (kcal/mol) | kind |
|---|---|---|---|
| C=C1CC=CCC1 | 38.3 ± 0.3 | -27.1 ± 0.3 | [3,3] sigmatropic shift |
| C[C@H]1CC2=C[C@@H]1C2 | 93.1 ± 2.0 | 59.0 ± 0.3 |  |
| C#CCC(C)C=C | 105.1 ± 0.3 | 7.0 ± 0.3 |  |
| CC1C=C2CC1C2 | 108.3 ± 2.0 | 64.5 ± 2.0 |  |

Reactions of NOC(O)S.SCN1C=C1Cl

| product | barrier (kcal/mol) | reaction energy (kcal/mol) | kind |
|---|---|---|---|
| NOC(S)OC1[C-](Cl)[NH+]1CS | 21.5 ± 0.8 | -14.1 ± 0.8 | addition |

Reactions of C/C=C/OC=N

| product | barrier (kcal/mol) | reaction energy (kcal/mol) | kind |
|---|---|---|---|
| C#N.CCC=O | 40.2 ± 0.5 | 1.6 ± 0.4 | loss of hydrogen cyanide |
| CC(C=N)C=O | 69.5 ± 0.5 | -5.9 ± 0.4 | [1,3] shift of a group |
| C/C=C/O.[C-]#[NH+] | 73.6 ± 0.4 | 25.5 ± 0.4 |  |

Reactions of COCC1C=CC(C2CC2)=[NH+]1

| product | barrier (kcal/mol) | reaction energy (kcal/mol) | kind |
|---|---|---|---|
| C/C=C\C1=[NH+]C(COC)C=C1 | 58.6 ± 2.1 | -6.5 ± 0.8 |  |
| C[O+](C)C1C=CC(C2CC2)=N1 | 98.1 ± 0.8 | 41.3 ± 0.8 |  |

Reactions of C[C@H]1OC[Si@H](C)[C@H]1C

| product | barrier (kcal/mol) | reaction energy (kcal/mol) | kind |
|---|---|---|---|
| C=C[C@H](C)[Si@@H](C)CO | 66.0 ± 0.6 | 10.6 ± 0.6 |  |
| C/C=C(\C)[SiH](C)CO | 73.7 ± 0.6 | 8.5 ± 0.6 |  |
| C/C=C(/C)[SiH](C)CO | 76.3 ± 0.6 | 8.4 ± 0.6 |  |
| C=[SiH]COC(C)CC | 89.7 ± 0.6 | 44.1 ± 0.6 |  |
| C=COC[SiH](C)CC | 101.3 ± 0.6 | 13.9 ± 0.6 |  |

Reactions of C=CC(C)(N)OCPCl

| product | barrier (kcal/mol) | reaction energy (kcal/mol) | kind |
|---|---|---|---|
| CC1(N)CCP(Cl)CO1 | 28.6 ± 0.6 | -28.4 ± 0.6 |  |
| C=CC(C)=N.OCPCl | 40.9 ± 0.7 | 10.9 ± 0.6 |  |
| C=CC(=C)N.OCPCl | 49.6 ± 0.6 | 13.9 ± 0.6 |  |
| C=CC(C)(N)O.C=PCl | 52.5 ± 0.6 | 8.6 ± 0.6 |  |
| C=CC(=C)OCPCl.N | 75.4 ± 0.6 | 15.5 ± 0.6 | loss of ammonia |

Reactions of C=NC1=N[C@](N)(F)C[C@@H]1C

| product | barrier (kcal/mol) | reaction energy (kcal/mol) | kind |
|---|---|---|---|
| C=NC1=NC(=N)CC1C.F | 35.8 ± 0.7 | 12.4 ± 0.7 | loss of hydrogen fluoride |
| C=NC1=C(C)CC(F)=N1.N | 54.8 ± 0.7 | 20.7 ± 0.7 | loss of ammonia |
| C=CCC(N)(F)N=C=NC | 57.4 ± 0.7 | 19.9 ± 0.7 |  |
| C=NC(=N)C(C)CC(=N)F | 64.6 ± 0.7 | 12.8 ± 0.7 |  |
| CC1CC(F)=N/C1=N\CN | 73.0 ± 0.7 | 2.2 ± 0.7 | [1,5] shift of a group |
| C=NC1=NC(F)=CC1C.N | 75.4 ± 0.7 | 26.8 ± 0.7 | loss of ammonia |

Reactions of BCCP(CNS)OC

| product | barrier (kcal/mol) | reaction energy (kcal/mol) | kind |
|---|---|---|---|
| BCCPOC.C=[NH+][S-] | 50.9 ± 0.6 | 29.7 ± 0.6 |  |
| BCC/P=C/NS.CO | 63.0 ± 0.6 | 30.3 ± 0.6 | loss of methanol |
| BCC/P=[O+]/C.C=N.[SH-] | 64.8 ± 2.1 | 60.7 ± 2.1 |  |
| BCCPCNS.C=O | 87.4 ± 0.6 | 31.3 ± 0.6 | loss of formaldehyde |

Reactions of CC1C/C1=C(\CN)C(=O)F

| product | barrier (kcal/mol) | reaction energy (kcal/mol) | kind |
|---|---|---|---|
| CC1C=C1/C(CN)=C(/O)F | 47.8 ± 0.7 | 29.3 ± 0.7 |  |
| C/C=C(C)\C(=C\N)C(=O)F | 50.2 ± 0.8 | -29.4 ± 0.7 |  |
| C/C=C(C)\C(=C/N)C(=O)F | 53.1 ± 0.8 | -29.2 ± 0.7 |  |
| CC1=C(/C(CN)=C(\O)F)C1 | 55.9 ± 0.7 | 30.7 ± 0.7 | [1,5] hydrogen shift |
| C=CC/C=C(/CN)C(=O)F | 68.8 ± 0.7 | -10.2 ± 0.7 |  |
| CC1=C(C(=C=O)CN)C1.F | 71.1 ± 0.7 | 41.9 ± 0.7 | loss of hydrogen fluoride |
| CO/C(F)=C(/CN)C1=CC1 | 97.7 ± 2.1 | 51.8 ± 0.7 | [1,5] shift of a group |